Calculated reactions, lowest barriers found (electronic energies, gas phase; relative to separate molecules; products apart, ions in contact; closed-shell steps only; from a machine-learned potential)

Reactions of FC(F)(F)c1cnc[nH]1
→ FC(F)(F)C1=NCN=C1: activation energy 51.9 ± 0.6 kcal/mol, ΔE = +18.2 ± 0.6 kcal/mol
→ FC(F)(F)C1C=NC=N1: activation energy 54.1 ± 0.6 kcal/mol, ΔE = +17.5 ± 0.6 kcal/mol
→ FC(F)(F)c1c[nH+][c-][nH]1: activation energy 73.9 ± 0.6 kcal/mol, ΔE = +26.3 ± 0.6 kcal/mol

* * *

Reactions of C1NC12OO2.NC1CCNN1
→ NC1(CNC2CCNN2)OO1: activation energy 41.8 ± 2.2 kcal/mol, ΔE = -46.9 ± 0.8 kcal/mol

* * *

Reactions of C=C1C=C=C(C)C(=C)C1
→ C=C1C=CC(=C)C(=C)C1: activation energy 44.2 ± 0.4 kcal/mol, ΔE = -45.1 ± 0.4 kcal/mol
→ C=C1CC2(C)C=C2C1=C: activation energy 46.0 ± 0.4 kcal/mol, ΔE = +13.0 ± 0.4 kcal/mol

* * *

Reactions of C/C(O)=C(\C)C(F)C(C)C
→ CC(=O)/C(C)=C/F.CCC: activation energy 65.4 ± 0.7 kcal/mol, ΔE = +11.4 ± 0.7 kcal/mol
→ C.CC(=C=O)C(F)C(C)C: activation energy 90.5 ± 0.7 kcal/mol, ΔE = +13.8 ± 0.7 kcal/mol

* * *

Reactions of CC(Cl)(Cl)C(C)(N)NC[SiH3]
→ CC(Cl)(Cl)C1(C)NC[SiH2]N1.[H][H]: activation energy 49.6 ± 0.7 kcal/mol, ΔE = -0.2 ± 0.7 kcal/mol
→ C=C(Cl)C(C)(N)[NH2+]C[SiH3].[Cl-]: activation energy 56.1 ± 0.7 kcal/mol, ΔE = +5.7 ± 0.7 kcal/mol
→ C/C(=N\C[SiH3])C(C)(Cl)Cl.N: activation energy 56.2 ± 0.7 kcal/mol, ΔE = +12.3 ± 0.7 kcal/mol
→ CC(=N)C(C)(Cl)Cl.NC[SiH3]: activation energy 59.2 ± 0.7 kcal/mol, ΔE = +17.4 ± 0.7 kcal/mol

* * *

Reactions of C[C@@H]1[C@@H](/C=C/Cl)[C@@]1(Cl)C=O
→ CC(C=C=CCl)/C(Cl)=C\O: activation energy 45.7 ± 0.7 kcal/mol, ΔE = +18.7 ± 0.7 kcal/mol
→ CC(/C=C\CCl)C(Cl)=C=O: activation energy 50.3 ± 0.7 kcal/mol, ΔE = +2.9 ± 0.7 kcal/mol
→ CC1C(C=O)=C1/C=C/Cl.Cl: activation energy 80.7 ± 0.7 kcal/mol, ΔE = +38.2 ± 0.7 kcal/mol
→ C#C[C@@H]1[C@@H](C)[C@]1(Cl)C=O.Cl: activation energy 81.0 ± 0.7 kcal/mol, ΔE = +31.3 ± 0.7 kcal/mol

* * *

Reactions of CO[C@@H](C)C[C@@](C)(O)Cl
→ C=C(O)CC(C)OC.Cl: activation energy 30.4 ± 0.6 kcal/mol, ΔE = +24.2 ± 0.6 kcal/mol
→ COC(C)/C=C(/C)O.Cl: activation energy 33.0 ± 0.6 kcal/mol, ΔE = +23.5 ± 0.7 kcal/mol
→ COC(C)CC(C)=O.Cl: activation energy 33.5 ± 0.6 kcal/mol, ΔE = +12.3 ± 0.6 kcal/mol
→ C/C=C/C(C)(O)Cl.CO: activation energy 73.0 ± 0.6 kcal/mol, ΔE = +22.2 ± 0.6 kcal/mol
→ C=C(Cl)CC(C)OC.O: activation energy 78.8 ± 0.6 kcal/mol, ΔE = +23.2 ± 0.6 kcal/mol
→ CO[C@@](C)(Cl)C[C@H](C)O: activation energy 80.2 ± 0.6 kcal/mol, ΔE = +2.9 ± 0.6 kcal/mol
→ CC(=O)Cl.COC(C)C: activation energy 92.6 ± 0.6 kcal/mol, ΔE = +12.2 ± 0.6 kcal/mol

* * *

Reactions of CC1(C)OC1S
→ CC(C)(O)C=S: activation energy 35.0 ± 0.4 kcal/mol, ΔE = -14.0 ± 0.4 kcal/mol
→ CC(C)(S)C=O: activation energy 43.5 ± 0.4 kcal/mol, ΔE = -20.1 ± 0.4 kcal/mol
→ CC(C)C(=O)S: activation energy 55.8 ± 2.0 kcal/mol, ΔE = -29.5 ± 0.4 kcal/mol
→ C=C(C)C(O)S: activation energy 57.9 ± 0.4 kcal/mol, ΔE = -9.2 ± 0.4 kcal/mol
→ CC(C)OC=S: activation energy 60.2 ± 0.4 kcal/mol, ΔE = -16.2 ± 0.4 kcal/mol